Calculated reactions, lowest barriers found (gas phase, no zero-point energy; reactants and products apart)

# CN1CSN1.NC1=N[C]SC1

| product | barrier (kcal/mol) | reaction energy (kcal/mol) | kind |
|---|---|---|---|
| CN(CC1=NC(=[NH2+])CS1)N[S-] | 20.6 ± 0.8 | -46.6 ± 2.2 |  |

* * *

# [N-]=[N+]=NC(=O)C[SiH3]

| product | barrier (kcal/mol) | reaction energy (kcal/mol) | kind |
|---|---|---|---|
| [SiH3]Cc1nnno1 | 18.4 ± 0.5 | 13.6 ± 0.5 | ring closure (ring of 5) |
| N#N.O=C=NC[SiH3] | 28.1 ± 0.5 | -47.8 ± 0.5 | loss of nitrogen |
| N=NN1[SiH2]CC1=O | 46.6 ± 0.5 | -1.8 ± 0.5 |  |
| O=C=C[SiH3].[N-]=[N+]=N | 52.7 ± 0.5 | 26.9 ± 0.5 |  |
| [N-]=[N+]=N/C(O)=C/[SiH3] | 66.1 ± 0.5 | 17.6 ± 0.5 | [1,3] hydrogen shift |